Loss of hydrogen fluoride: 10 computed examples (gas phase, electronic energies; products apart; closed-shell steps only; ±2 kJ/mol)

barrier, reaction energy in kJ/mol
CC1(F)CC=C1O | C=C1CC=C1O.F | 252 | +68
CC[C@@](C)(N)[C@@H](N)F | CCC(C)(N)C=N.F | 170 | +65
CCC(O)(F)CN | C/C=C(\O)CN.F | 247 | +88
C[C@@](O)(CN)[C@H](O)F | CC(O)(C=O)CN.F | 183 | +50
C/C=C/C(=O)C1(F)CCC1 | C/C=C/C(=O)C1=CCC1.F | 276 | +75
N#CC1=NN(F)C(Cl)O1 | F.N#Cc1nnc(Cl)o1 | 164 | -209
CC/C=N\C(=O)F | C/C=C/N=C=O.F | 199 | +37
CC(N)(F)/C(O)=N\O | C/C(N)=C(/O)N=O.F | 106 | +59
C/C=C(\F)C(N)ON | CC=C=C(N)ON.F | 347 | +123
C=N[C@@H]1CO[C@](O)(F)CN1S | C=NC1COC(=O)CN1S.F | 158 | +28